Computed reactions, easiest found (gas phase, no zero-point energy; reactants and products apart; from a machine-learned potential)

reaction, barrier, reaction energy (eV)
C[C@H]1CC=N[C@]1(Cl)C=O>>CC1C=CN=C1C=O.Cl  1.82 ± 0.03  +0.56 ± 0.03
C[C@H]1CC=N[C@]1(Cl)C=O>>C[C@H]1C=CN2[C@H](O)[C@]12Cl  2.04 ± 0.03  +1.15 ± 0.03
C[C@H]1CC=N[C@]1(Cl)C=O>>C=O.CC1C=CN=C1Cl  2.75 ± 0.03  +1.20 ± 0.03
C[C@H]1CC=N[C@]1(Cl)C=O>>C=CC/C=N\C(Cl)=C\O  2.78 ± 0.03  +1.25 ± 0.03
C[C@H]1CC=N[C@]1(Cl)C=O>>CCC/C=N\C(Cl)=C=O  3.25 ± 0.03  +1.33 ± 0.03
C[C@H]1CC=N[C@]1(Cl)C=O>>[C-]#[N+]C(Cl)(C=O)C(C)C  3.63 ± 0.03  +1.00 ± 0.03
CC1=C(F)P1O.N=CC(O)Br>>C[C@]1(N/C=C(\O)Br)[C@H](F)P1O  1.95 ± 0.03  -0.78 ± 0.03
CB(C)N(C)C1(C)C[SiH2]1>>C=C(C[SiH3])N(C)B(C)C  1.89 ± 0.03  -0.55 ± 0.03
CB(C)N(C)C1(C)C[SiH2]1>>CC1=C[SiH2]1.CNB(C)C  3.22 ± 0.03  +0.75 ± 0.03
CNC(=O)C(OC)OC>>C/N=C(/O)C(OC)OC  2.14 ± 0.03  +0.75 ± 0.03
CNC(=O)C(OC)OC>>C=O.CN/C(O)=C\OC  3.06 ± 0.03  +1.88 ± 0.03
CNC(=O)C(OC)OC>>CNC(=O)C=O.COC  3.09 ± 0.03  +0.53 ± 0.03
CNC(=O)C(OC)OC>>CN[C@]1(O)CO[C@@H]1OC  3.50 ± 0.03  +1.03 ± 0.03
CNC(=O)C(OC)OC>>C[NH2+]C([O-])=C(OC)OC  3.56 ± 0.03  +2.10 ± 0.03
C=CCC(C)(O)[SiH3]>>C=CC.CC(=O)[SiH3]  1.80 ± 0.02  +0.61 ± 0.02
C=CCC(C)(O)[SiH3]>>C=CCC(C)[SiH2]O  2.21 ± 0.02  -1.83 ± 0.02
C=CCC(C)(O)[SiH3]>>C=CCC(=C)[SiH3].O  2.85 ± 0.02  +0.49 ± 0.02
C=CCC(C)(O)[SiH3]>>C[C@H]1C[C@](C)([SiH3])O1  2.88 ± 0.02  +0.18 ± 0.02
C=CCC(C)(O)[SiH3]>>CC1([SiH3])CCCO1  3.25 ± 0.02  -0.39 ± 0.02
C=CCC(C)(O)[SiH3]>>C.C=CCC(=O)[SiH3]  3.94 ± 0.02  +0.52 ± 0.02
C=C(F)SC(N)=C=O>>NC1=C([O-])CC(F)=[S+]1  0.96 ± 0.03  +0.11 ± 0.09
C=C(F)SC(N)=C=O>>C=C(F)C(=O)C(N)=S  1.54 ± 0.09  -1.16 ± 0.02
C=C(F)SC(N)=C=O>>NC#COCC(F)=S  1.97 ± 0.02  +1.45 ± 0.02